Isomers, calculated energies in eV (electronic energies, gas phase; best shapes found; from a machine-learned potential, ±0.02 eV)

| isomer | energy |
|---|---|
| OC1CCO/C1=C\Cl | 0.00 |
| C=CC(O)C(=O)CCl | 0.04 |
| ClC[C@]12OCC[C@H]1O2 | 0.30 |
| CCO/C(C=O)=C\Cl | 0.40 |
| O=CCCO/C=C\Cl | 0.55 |

| isomer | energy |
|---|---|
| CC=C=PS | 0.00 |
| C1CC12PS2 | 0.21 |
| CC=C=[PH]=S | 0.55 |
| S=[PH]=C1CC1 | 0.69 |
| SPC1=CC1 | 1.13 |